Computed reactions, easiest found (gas phase, electronic energies; products apart; closed-shell steps only; from a machine-learned potential, ±0.6 kcal/mol)

reaction, barrier, reaction energy (kcal/mol)
COC(C)C(C)(C)S -> CC1SC1(C)C.CO | 55.3 | 11.9
COC(C)C(C)(C)S -> C=C(C)C(C)OC.S | 67.2 | 20.5
COC(C)C(C)(C)S -> C=CC(C)(C)S.CO | 68.2 | 18.8
COC(C)C(C)(C)S -> CSC(C)(C)C(C)O | 73.0 | -10.7
COC(C)C(C)(C)S -> CC(C)=S.CCOC | 103.3 | 20.7